Isomers by computed energy, kJ/mol (gas phase, electronic energies; best shapes found; ±2 kJ/mol)

| isomer | energy |
|---|---|
| CB(Cl)C(C)C | 0 |
| CB(C)C(C)Cl | 101 |
| CBC(C)(C)Cl | 140 |

| isomer | energy |
|---|---|
| O=C=C(C#CCl)C1CCS1 | 0 |
| O=C/C(C#CCl)=C\CC=S | 3 |
| O=C1C(=C=CCl)C2C[CH-][S+]12 | 174 |